Computed reactions, easiest found (gas phase, no zero-point energy; products apart; ±0.8 kcal/mol)

# CO[C@@H](OCS)[C@H](C)CC=O

| product | barrier (kcal/mol) | reaction energy (kcal/mol) |
|---|---|---|
| C=S.CO[C@@H](O)[C@H](C)CC=O | 40.5 | 15.3 |
| CO[C@@H](OCS)[C@H](C)/C=C/O | 72.5 | 8.5 |
| C.CC(C=O)(CC=O)OCS | 94.2 | 7.4 |